Computed barriers and reaction energies (electronic energies, gas phase; reactants and products apart; closed-shell steps only; from a machine-learned potential, ±3 kJ/mol)

C=C[CH:4]=[CH2:3].N#C[CH2:2]C1=[CH:1]C1 → C=C[C@H:4]([C@@H:1]1C/C1=[CH:2]\C#N)[CH3:3] (addition): broken C2-H5; formed C1-C4, H5-C3; Ea = 130 kJ/mol; ΔE -166 kJ/mol

C([CH2:1]C1=CC1)#[N:2].C=C[CH:3]=[CH2:4] → C=C[CH2:3][CH2:4][N:2]=C=[CH:1]C1=CC1 (addition): broken C1-H5; formed N2-C4, H5-C3; Ea = 184 kJ/mol; ΔE +19 kJ/mol

---

N#C[C:2]1=[CH:1]C1.Nc1c[cH:3]cc[cH:4]1 → N#C[C@:2]12C[C@H:1]1[C@@H:3]1C=C[C@H:4]2C(N)=C1 ([4+2] cycloaddition): formed C1-C3, C2-C4; Ea = 75 kJ/mol; ΔE -103 kJ/mol

C1=C([C:1]#[N:2])C1.c1cc[cH:4]c([NH2:3])c1 → C1=CC(=[NH:3])[CH:4]([C:1](C2=CC2)=[NH:2])C=C1 (addition): broken N3-H5; formed C1-C4, N2-H5; Ea = 157 kJ/mol; ΔE +77 kJ/mol

C(C1=[CH:1]C1)#[N:2].N[c:3]1cccc[cH:4]1 → N[C@@:3]12C=CC=C[C@@H:4]1[C@H:1]1CC1=C=[N:2]2 ([4+2] cycloaddition): formed C1-C4, N2-C3; Ea = 165 kJ/mol; ΔE +155 kJ/mol

C1=C([C:1]#[N:2])C1.Nc1c[cH:4]cc[cH:3]1 → NC1=C[C@@H:4]2C=C[C@H:3]1[N:2]=[C:1]2C1=CC1 ([4+2] cycloaddition): formed C1-C4, N2-C3; Ea = 193 kJ/mol; ΔE +87 kJ/mol

C1=C([C:1]#[N:2])C1.c1ccc([NH2:3])cc1 → C1=C([C:1](=[NH:2])[NH:3]c2ccccc2)C1 (addition): broken N3-H4; formed C1-N3, N2-H4; Ea = 228 kJ/mol; ΔE -59 kJ/mol

---

F[C:1]1=[C:2](F)C1.NCC[SiH3:3] → NCC[SiH2:3][C@:2]1(F)C[C@H:1]1F (addition): broken Si3-H4; formed C1-H4, C2-Si3; Ea = 167 kJ/mol; ΔE -268 kJ/mol

---

CO[C@](C)([C@H](O)C[NH2:3])[C:1]#[N:2] → CO[C@]1(C)[C@H](O)C[NH:3][C:1]1=[NH:2] (rearrangement): broken N3-H4; formed C1-N3, N2-H4; Ea = 260 kJ/mol; ΔE -38 kJ/mol

C[O:1][C@@:2](C#N)([C@H](O)CN)[CH3:3] → C[OH:1].N#C[C:2](C(O)CN)=[CH2:3] (loss of methanol): broken O1-C2, C3-H4; formed O1-H4; Ea = 303 kJ/mol; ΔE +67 kJ/mol

CO[C@](C)([C@@H](CN)[OH:3])[C:1]#[N:2] → CO[C@]1(C)[C@@H](CN)[O:3][C:1]1=[NH:2] (rearrangement): broken O3-H4; formed C1-O3, N2-H4; Ea = 327 kJ/mol; ΔE +48 kJ/mol

CO[C@@](C)(C#N)[C@H:1]([OH:2])[CH2:3]N → COC(C)(C#N)/[CH:1]=[CH:3]/N.[OH2:2] (loss of water): broken C1-O2, C3-H4; formed O2-H4; Ea = 335 kJ/mol; ΔE +35 kJ/mol

CO[C@@:1](C)(C#N)[C@@H:2](CN)[OH:3] → CO[CH:1](C)C#N.NC[CH:2]=[O:3] (fragmentation): broken C1-C2, O3-H4; formed C1-H4; Ea = 391 kJ/mol; ΔE +68 kJ/mol

CO[C@@](C)(C#N)[C@H:1]([OH:2])[CH2:3]N → COC(C)(C#N)[CH:1]=[O:2].N[CH3:3] (loss of methylamine): broken C1-C3, O2-H4; formed C3-H4; Ea = 400 kJ/mol; ΔE +91 kJ/mol